Loss of methanol: 12 computed examples (gas phase, electronic energies; products apart, ions in contact; closed-shell steps only; ±3 kJ/mol)

(barrier, reaction energy; kJ/mol)
COC(N)(O)S | CO.NC(O)=S | 140 | -13
COC(O)O[SiH2]S | CO.O=CO[SiH2]S | 192 | +21
C/[O+]=C(/O)CCc1ccccc1 | CO.[O+]#CCCc1ccccc1 | 212 | +86
CON(C)C(C)C=N | C/N=C(\C)C=N.CO | 231 | -97
C=C(C=O)SNC(C)OC | C=C(C=O)S/N=C/C.CO | 240 | +49
CON(C)C(C)C=N | C/N=C(/C)C=N.CO | 242 | -81
CON(C)C(C)C(C)C | C/N=C(\C)C(C)C.CO | 247 | -84
CON(C)[C@H](C)C(=N)[C@@H](C)N | C/N=C(\C)C(=N)C(C)N.CO | 254 | -86
CCC(=O)CC(N)(Cl)OC | CCC(=O)CC(=N)Cl.CO | 263 | +77
C=C(O)N(CC)OC | C=C(O)/N=C/C.CO | 263 | -91
COP(SCO)C(C)C(C)C | C/C(=P\SCO)C(C)C.CO | 265 | +141
CON(C)[C@H](C)C(=N)[C@@H](C)N | C=N[C@H](C)C(=N)[C@@H](C)N.CO | 273 | -63